Calculated barriers (electronic energies, gas phase; closed-shell steps only)

O=NP1CC[C@H](O[SiH3])[C@@H]1F
- [O-][NH+]=P1=C(F)C(O[SiH3])CC1: Ea = 1.89 ± 0.09 eV  ([1,3] hydrogen shift)
- O=NP(CC/C=C/F)O[SiH3]: Ea = 2.82 ± 0.09 eV
- O=NP1CC=CC1F.O[SiH3]: Ea = 3.10 ± 0.09 eV

CCCC(C)(O)/C=C/N
- CCCC(C)(O)CC=N: Ea = 2.84 ± 0.03 eV  ([1,3] hydrogen shift)
- C=CN.CCCC(C)=O: Ea = 2.90 ± 0.03 eV
- C.CCCC(=O)/C=C/N: Ea = 3.54 ± 0.03 eV  (loss of methane)

C=C[SiH](N)/C(C)=N/CC=O
- C[C@H]1[Si@@H](N)[C@@]1(C)/N=C/C=O: Ea = 2.05 ± 0.03 eV
- C=C/[Si](N)=C(/C)NCC=O: Ea = 2.38 ± 0.03 eV  ([1,3] hydrogen shift)
- C=C[Si@H](N)[C@@]1(C)N=CCO1: Ea = 2.48 ± 0.03 eV
- C=C[Si@H](N)[C@]1(C)N=CCO1: Ea = 2.57 ± 0.03 eV
- C=C1N(CC=O)CC[SiH]1N: Ea = 3.01 ± 0.09 eV